Computed activation energies (gas phase, no zero-point energy; closed-shell steps only; from a machine-learned potential)

CC(=O)Oc1cccnc1P(C)(C)=O

| product | barrier (kJ/mol) |
|---|---|
| CC(=O)OP(C)(C)=C1N=CC=CC1=O | 113 ± 4 |


CS(=O)c1cccnc1CC(=O)O

| product | barrier (kJ/mol) |
|---|---|
| [CH2-][S+](O)c1cccnc1CC(=O)O | 215 ± 4 |
| [CH2-][S+]1OC2CC=NC(CC(=O)O)=C21 | 487 ± 4 |


C=Cc1cccnc1OS(=O)(=O)O

| product | barrier (kJ/mol) |
|---|---|
| O=S1(=O)OCCc2cccnc2O1 | 197 ± 4 |


NC(=O)c1cccnc1

| product | barrier (kJ/mol) |
|---|---|
| N=C(O)c1cccnc1 | 190 ± 3 |
| N=C=O.c1ccncc1 | 343 ± 3 |
| O=C1NC12C=CC=NC2 | 366 ± 3 |
| O=C1NC12C=CCN=C2 | 434 ± 3 |


NC(=O)c1cccnc1O[N+](=O)[O-]

| product | barrier (kJ/mol) |
|---|---|
| N/C(O[N+](=O)[O-])=C1\C=CC=NC1=O | 142 ± 4 |
| NC(=O)C1(ON=O)C=CC=NC1=O | 167 ± 9 |
| O=C1N[N+]([O-])(O)Oc2ncccc21 | 268 ± 4 |


CP(C)(=O)c1ccccn1

| product | barrier (kJ/mol) |
|---|---|
| C=P(C)(O)c1ccccn1 | 246 ± 3 |